Calculated reactions, lowest barriers found (gas phase, no zero-point energy; closed-shell steps only; ±0.03 eV)

{"reactant": "FC(F)(F)N1CCCO1", "reactions_ev": [{"product": "FN1CCCOC1(F)F", "reaction_energy": 0.38, "barrier": 3.46}, {"product": "C=CCN(O)C(F)(F)F", "reaction_energy": 0.42, "barrier": 3.59}, {"product": "C=CCONC(F)(F)F", "reaction_energy": 0.64, "barrier": 3.79}, {"product": "FCCCON=C(F)F", "reaction_energy": 0.94, "barrier": 3.89}]}